Calculated reactions (gas phase, no zero-point energy; reactants and products apart; closed-shell steps only; from a machine-learned potential)

Cl[CH2:1][Cl:2].[SiH4:3] → Cl[CH3:1].[Cl:2][SiH3:3] (exchange): broken C1-Cl2, Si3-H4; formed C1-H4, Cl2-Si3; activation energy 68.0 ± 0.3 kcal/mol; reaction energy -39.8 ± 0.3 kcal/mol

Cl[CH2:1]Cl.[SiH4:2] → Cl[CH:1](Cl)[SiH3:2].[H:3][H:4] (exchange): broken C1-H3, Si2-H4; formed C1-Si2, H3-H4; activation energy 75.1 ± 0.3 kcal/mol; reaction energy 6.7 ± 0.3 kcal/mol

Cl[CH2:1][Cl:2].[SiH4:3] → Cl[CH2:1][SiH3:3].[ClH:2] (exchange): broken C1-Cl2, Si3-H4; formed C1-Si3, Cl2-H4; activation energy 75.6 ± 0.3 kcal/mol; reaction energy -15.2 ± 0.3 kcal/mol

CN[C:1](O)([OH:2])[O:3]CC#N → CN[C:1](O)=[O:2].N#CC[OH:3] (fragmentation): broken C1-O3, O2-H4; formed O3-H4; activation energy 22.4 ± 0.6 kcal/mol; reaction energy -9.1 ± 0.6 kcal/mol

C[NH:1][C:2](O)(OCC#N)[OH:3] → C[NH2:1].N#CCO[C:2](O)=[O:3] (loss of methylamine): broken N1-C2, O3-H4; formed N1-H4; activation energy 35.7 ± 0.6 kcal/mol; reaction energy -0.8 ± 0.6 kcal/mol

CNC(O)(OC[C:2]#[N:3])[OH:1] → CNC1(O)OC[C:2](=[NH:3])[O:1]1 (rearrangement): broken O1-H4; formed O1-C2, N3-H4; activation energy 64.2 ± 0.6 kcal/mol; reaction energy -6.7 ± 0.6 kcal/mol

O=C(O)C[OH+:1][B-:2](F)(F)[F:3] → O=C(O)C[O:1][B:2](F)F.[FH:3] (loss of hydrogen fluoride): broken O1-H4, B2-F3; formed H4-F3; activation energy 20.7 ± 0.6 kcal/mol; reaction energy 17.6 ± 0.6 kcal/mol

O[C:2](C[OH+:1][B-](F)(F)F)=[O:3] → O[C:2]1([OH:3])C[O+:1]1[B-](F)(F)F (rearrangement): broken O1-H4; formed O1-C2, O3-H4; activation energy 38.6 ± 0.7 kcal/mol; reaction energy 34.9 ± 0.6 kcal/mol

O=C(O)[CH2:1][OH+:2][B-:3](F)(F)[F:4] → F[B:3](F)[OH:2].O=C(O)[CH2:1][F:4] (fragmentation): broken C1-O2, B3-F4; formed C1-F4; activation energy 70.3 ± 0.7 kcal/mol; reaction energy 27.4 ± 0.6 kcal/mol

C[N+](=[CH2:3])[O-:4].Nc1cc[c:1](CCl)[cH:2]c1 → CN1[CH2:3][C@:1]2(CCl)C=CC(N)=C[C@@H:2]2[O:4]1 ([3+2] cycloaddition): formed C1-C3, C2-O4; activation energy 26.9 ± 0.9 kcal/mol; reaction energy 0.1 ± 0.9 kcal/mol

C[N+](=[CH2:3])[O-:4].N[c:2]1ccc(CCl)c[cH:1]1 → CN1[CH2:3][C@H:1]2C=C(CCl)C=C[C@@:2]2(N)[O:4]1 (cycloaddition): formed C1-C3, C2-O4; activation energy 28.8 ± 0.9 kcal/mol; reaction energy -1.6 ± 0.9 kcal/mol